Computed reactant, transition state and product (electronic energies, gas phase; ±0.03 eV)

CC#[O+].Sc1ccccc1 → CC1=[O+][C@@H]2C=C[C@@]1(S)C=C2 ([4+2] cycloaddition)

19
reactant, positions in Å
C 0.549 1.305 -1.445
C 0.618 1.344 -0.057
C -0.442 0.842 0.709
C -1.546 0.266 0.067
C -1.602 0.231 -1.322
C -0.558 0.752 -2.083
S -0.491 0.944 2.468
H 1.356 1.724 -2.029
H 1.467 1.809 0.429
H -2.380 -0.097 0.653
H -2.472 -0.188 -1.808
H -0.615 0.742 -3.160
H 0.633 1.655 2.617
C 0.920 -1.959 1.385
C 0.777 -1.792 -0.035
O 0.743 -1.807 -1.152
H -0.047 -1.785 1.854
H 1.623 -1.205 1.740
H 1.289 -2.971 1.559

19
transition state, 1.00 eV above the reactant
C 0.560 1.298 -1.459
C 0.569 1.450 -0.125
C -0.289 0.504 0.645
C -1.630 0.311 0.016
C -1.635 0.168 -1.319
C -0.337 0.275 -1.948
S -0.451 0.818 2.406
H 1.225 1.814 -2.135
H 1.246 2.106 0.404
H -2.496 0.155 0.644
H -2.504 -0.105 -1.896
H -0.202 -0.111 -2.949
H 0.838 1.098 2.628
C 0.917 -1.811 1.328
C 0.414 -0.930 0.250
O 0.492 -1.212 -0.925
H 0.102 -2.021 2.021
H 1.677 -1.275 1.897
H 1.324 -2.722 0.904

19
product, +0.75 eV relative to the reactant
C 0.579 1.257 -1.416
C 0.555 1.488 -0.108
C -0.269 0.470 0.684
C -1.652 0.345 0.031
C -1.606 0.131 -1.279
C -0.194 0.021 -1.792
S -0.436 0.777 2.447
H 1.087 1.846 -2.161
H 1.068 2.277 0.419
H -2.539 0.399 0.646
H -2.450 0.024 -1.940
H -0.076 -0.331 -2.807
H 0.856 1.046 2.673
C 0.924 -1.837 1.221
C 0.372 -0.847 0.290
O 0.427 -1.086 -0.946
H 0.161 -2.084 1.960
H 1.741 -1.371 1.775
H 1.272 -2.718 0.692

Bond lengths, start to saddle to product (Å; atoms in order): C3–C15 3.00, 1.65, 1.52; C6–O16 3.02, 1.99, 1.53


CC(C)CC(CF)[SiH2]Cl → C=CCC(C)C.F[SiH2]Cl

23
reactant, positions in Å
C 1.863 -0.182 1.286
C 0.466 0.411 1.430
C -0.468 -0.573 2.124
C -0.076 0.903 0.082
C -0.380 -0.200 -0.952
C -1.836 -0.618 -0.966
F -2.590 0.370 -1.609
Si 0.142 0.348 -2.665
Cl 2.200 0.339 -2.698
H 2.546 0.527 0.818
H 1.853 -1.084 0.673
H 2.267 -0.453 2.260
H 0.547 1.298 2.065
H -0.073 -0.847 3.102
H -0.571 -1.494 1.547
H -1.463 -0.150 2.270
H -0.992 1.479 0.238
H 0.656 1.609 -0.319
H 0.216 -1.093 -0.738
H -2.248 -0.725 0.035
H -1.986 -1.543 -1.522
H -0.283 1.722 -2.963
H -0.322 -0.587 -3.703

23
transition state, 1.18 eV above the reactant
C 1.784 -0.617 1.460
C 0.558 0.287 1.519
C -0.614 -0.430 2.177
C 0.197 0.849 0.137
C -0.209 -0.218 -0.868
C -1.535 -0.669 -0.864
F -2.151 0.196 -2.447
Si -0.402 0.587 -2.733
Cl 1.741 0.911 -2.806
H 2.620 -0.119 0.971
H 1.571 -1.535 0.909
H 2.096 -0.906 2.462
H 0.809 1.153 2.137
H -0.354 -0.750 3.186
H -0.888 -1.328 1.618
H -1.492 0.214 2.245
H -0.624 1.564 0.242
H 1.052 1.398 -0.256
H 0.530 -0.987 -1.072
H -2.302 -0.156 -0.302
H -1.797 -1.648 -1.240
H -0.734 2.010 -2.823
H -0.394 -0.349 -3.859

23
product, -1.10 eV relative to the reactant
C 1.779 -0.805 1.935
C 0.588 0.126 1.732
C -0.650 -0.410 2.438
C 0.313 0.384 0.240
C 0.070 -0.861 -0.556
C -1.099 -1.197 -1.101
F -1.817 1.881 -2.296
Si -0.914 1.595 -3.561
Cl 1.022 1.960 -3.080
H 2.657 -0.449 1.396
H 1.549 -1.811 1.581
H 2.035 -0.879 2.991
H 0.839 1.095 2.171
H -0.453 -0.574 3.498
H -0.960 -1.360 2.000
H -1.483 0.286 2.351
H -0.549 1.046 0.142
H 1.173 0.910 -0.183
H 0.913 -1.532 -0.685
H -1.967 -0.559 -1.004
H -1.214 -2.117 -1.658
H -1.309 2.531 -4.614
H -1.060 0.193 -3.943

Changing bonds at start, saddle and product (Å; atoms numbered as listed): C5–Si8 1.87, 2.04, 4.00; C6–F7 1.40, 1.91, 3.38; F7–Si8 2.93, 1.82, 1.58